Computed reactions and their energies (gas phase, no zero-point energy; ±0.6 kcal/mol)

reaction, reaction energy (kcal/mol)
CC[C@@]1(C)SC[C@@H](N)S1 -> CCC(C)(S)SCC=N | 19.6
C=C(C)/C(Cl)=N\C1CN1 -> CC1=C(Cl)N=CNCC1 | -32.5